Calculated reactions, lowest barriers found (gas phase, no zero-point energy; relative to separate molecules; products apart, ions in contact; closed-shell steps only; machine-learned potential)

**C=C1O/C1=C/S.O=C1C=C1CS**
  O=C=C(CS)[C@@H]1C[C@]12O/C2=C/S   ΔE = -161 ± 4 kJ/mol, barrier 104 ± 4 kJ/mol
  O=C1/C(=C\S)[C@@H]1C[C@@H]1O/C1=C/S   ΔE = -131 ± 4 kJ/mol, barrier 166 ± 9 kJ/mol

---

**CON(SC=N)C(C)=O**
  C=C([O-])N(OC)SC=[NH2+]   ΔE = +179 ± 3 kJ/mol, barrier 180 ± 3 kJ/mol
  C/C(O)=N\SC=N.C=O   ΔE = -71 ± 3 kJ/mol, barrier 181 ± 3 kJ/mol
  CON1SC=NC1(C)O   ΔE = -13 ± 3 kJ/mol, barrier 200 ± 3 kJ/mol
  CO/N=C(\C)O.N=C=S   ΔE = -21 ± 3 kJ/mol, barrier 203 ± 3 kJ/mol
  C/C(O)=N/SC=N.C=O   ΔE = -80 ± 3 kJ/mol, barrier 204 ± 3 kJ/mol
  CO/N=C(/C)O.N=C=S   ΔE = -39 ± 3 kJ/mol, barrier 257 ± 3 kJ/mol
  C=C(O)N(OC)SC=N   ΔE = +84 ± 3 kJ/mol, barrier 295 ± 3 kJ/mol

---

**C=C/C=C/SN.OC1CCOP1**
  C[C@@H](/C=C/SN)O[C@@H]1CCOP1   ΔE = -51 ± 4 kJ/mol, barrier 212 ± 4 kJ/mol
  NSC/C=C\C[C@@H]1COP[C@H]1O   ΔE = -79 ± 4 kJ/mol, barrier 241 ± 9 kJ/mol

---

**CNC(Cl)(CO)CC#N**
  C/N=C(/CO)CC#N.Cl   ΔE = +74 ± 3 kJ/mol, barrier 114 ± 3 kJ/mol
  CN/C(=C/C#N)CO.Cl   ΔE = +53 ± 3 kJ/mol, barrier 243 ± 3 kJ/mol
  CN/C(=C\C#N)CO.Cl   ΔE = +62 ± 3 kJ/mol, barrier 260 ± 3 kJ/mol
  C/N=C(\CO)CC#[NH+].[Cl-]   ΔE = +214 ± 3 kJ/mol, barrier 262 ± 3 kJ/mol
  CN[C@@H](CO)[C@@H](Cl)C#N   ΔE = +57 ± 3 kJ/mol, barrier 271 ± 3 kJ/mol
  CNC1(Cl)COC(=N)C1   ΔE = -7 ± 3 kJ/mol, barrier 281 ± 3 kJ/mol

---

**CC(C)=NP(N)O**
  CC(C)=NP([NH3+])[O-]   ΔE = +55 ± 2 kJ/mol, barrier 130 ± 2 kJ/mol
  CC(C)(N)/N=P/O   ΔE = +55 ± 2 kJ/mol, barrier 189 ± 2 kJ/mol
  CC(C)(O)/N=P/N   ΔE = +80 ± 2 kJ/mol, barrier 213 ± 2 kJ/mol
  C=C(C)/N=P/N.O   ΔE = +144 ± 2 kJ/mol, barrier 216 ± 2 kJ/mol
  C=C(C)NP(N)O   ΔE = +14 ± 2 kJ/mol, barrier 276 ± 2 kJ/mol

---

**COC1=NN=CC1=S**
  CN1N=CC(=S)C1=O   ΔE = -103 ± 2 kJ/mol, barrier 239 ± 3 kJ/mol
  COC1=NN=C=C1S   ΔE = +251 ± 9 kJ/mol, barrier 389 ± 9 kJ/mol